Calculated reactions, lowest barriers found (gas phase, no zero-point energy; relative to separate molecules; machine-learned potential, ±3 kJ/mol)

From C=C/C=C/OC.N#CC(=O)O

| product | barrier (kJ/mol) | reaction energy (kJ/mol) | kind |
|---|---|---|---|
| C=CCC(OC)OC(=O)C#N | 88 | -64 | addition |
| C=C=CC(/N=C/C(=O)O)OC | 208 | 31 | addition |
| C=C[C@@H]1OC(O)=C=N[C@H]1OC | 257 | 202 | [4+2] cycloaddition |